Computed reactions, easiest found (gas phase, no zero-point energy; reactants and products apart; closed-shell steps only)

OCC1=NOC1.SC1=NC1Br
* OC[C@]1(N2C(=S)[C@@H]2Br)CON1, barrier 9.8 ± 0.8 kcal/mol, ΔE -16.7 ± 0.8 kcal/mol  (addition)
* OCC1=CON1[C@]1(S)N[C@@H]1Br, barrier 41.1 ± 0.8 kcal/mol, ΔE -7.7 ± 0.8 kcal/mol  (addition)

CC#C[C@]1(CCC)C[C@H](C)O1
* C=C(C#CC)CCC.CC=O, barrier 55.2 ± 2.1 kcal/mol, ΔE 6.1 ± 0.4 kcal/mol  (retro-[2+2] cycloaddition)
* CC#C/C(=C/C(C)O)CCC, barrier 95.3 ± 0.4 kcal/mol, ΔE -7.9 ± 0.4 kcal/mol

O=C(/C=C1/CNN1)CF
* O/C(=C\C1=NNC1)CF, barrier 9.2 ± 0.6 kcal/mol, ΔE -1.1 ± 0.6 kcal/mol  ([1,5] hydrogen shift)
* O/C(=C\C12CN1N2)CF, barrier 47.2 ± 0.6 kcal/mol, ΔE 26.6 ± 0.6 kcal/mol
* C=C(/C=C(\O)CF)N=N, barrier 52.3 ± 2.1 kcal/mol, ΔE 1.1 ± 0.6 kcal/mol
* OC(=C=C1CNN1)CF, barrier 70.6 ± 0.7 kcal/mol, ΔE 33.1 ± 0.6 kcal/mol  ([1,3] hydrogen shift)
* O=C(CF)CC12CN1N2, barrier 87.3 ± 0.6 kcal/mol, ΔE 24.7 ± 0.6 kcal/mol

C/N=c1\occ(O)s1.CC#COBr
* C/N=C1\O[C@H](Br)[C@](O)(C(C)=C=O)S1, barrier 5.0 ± 2.3 kcal/mol, ΔE -90.9 ± 0.9 kcal/mol
* C=C=C(OBr)[C@H]1O/C(=N\C)S[C@@H]1O, barrier 28.5 ± 0.9 kcal/mol, ΔE -33.4 ± 0.9 kcal/mol  (addition)

C=C(O)C1(C)CCC1=S
* C=C=O.CC1=C(S)CC1, barrier 42.1 ± 0.7 kcal/mol, ΔE 22.2 ± 0.6 kcal/mol  (loss of ketene)
* C/C(O)=C(/C)CC=C=S, barrier 52.8 ± 0.6 kcal/mol, ΔE 2.6 ± 0.6 kcal/mol
* C=C(C)C(=C)O.C=C=S, barrier 55.8 ± 0.6 kcal/mol, ΔE 24.1 ± 0.6 kcal/mol  (retro-[2+2] cycloaddition)
* CC(=O)C1(C)CCC1=S, barrier 58.9 ± 0.7 kcal/mol, ΔE -12.4 ± 0.6 kcal/mol  ([1,3] hydrogen shift)
* C=C(O)C(=C)CCC=S, barrier 60.4 ± 0.7 kcal/mol, ΔE 1.8 ± 0.6 kcal/mol
* CCC(=S)C1(C)CC1=O, barrier 72.8 ± 0.7 kcal/mol, ΔE 9.3 ± 0.6 kcal/mol
* C=C=O.CCC(C)=C=S, barrier 76.8 ± 0.6 kcal/mol, ΔE 18.4 ± 0.6 kcal/mol  (loss of ketene)

CC(=N)[C@H]1PC=C(C)[C@H]1S
* CC(=N)C1C=C(C)C=P1.S, barrier 40.5 ± 0.7 kcal/mol, ΔE 12.8 ± 0.7 kcal/mol  (loss of hydrogen sulfide)
* CC(=N)[C@H]1PC[C@@]2(C)S[C@@H]12, barrier 50.5 ± 0.7 kcal/mol, ΔE -5.0 ± 0.7 kcal/mol
* C[C@H]1N[C@]2(C)C=P[C@H]1[C@@H]2S, barrier 55.7 ± 0.8 kcal/mol, ΔE 2.1 ± 0.7 kcal/mol
* CC(=N)CP/C=C(/C)C=S, barrier 78.7 ± 0.7 kcal/mol, ΔE 14.5 ± 0.7 kcal/mol
* CC1=N[C@]2(C)CP[C@H]1[C@@H]2S, barrier 81.0 ± 0.7 kcal/mol, ΔE -12.0 ± 0.7 kcal/mol
* CC1=N[C@@H]2P[C@H]1[C@H](S)[C@H]2C, barrier 91.8 ± 0.7 kcal/mol, ΔE -5.4 ± 0.7 kcal/mol
* CC#N.CC1=CPCC1S, barrier 97.0 ± 0.8 kcal/mol, ΔE 5.5 ± 0.7 kcal/mol

C#C/N=C(/Br)CN
* C=C=N/C(Br)=C/N, barrier 45.8 ± 0.5 kcal/mol, ΔE -17.8 ± 0.5 kcal/mol  ([1,5] hydrogen shift)
* C=C=N/C(Br)=C\N, barrier 51.7 ± 0.5 kcal/mol, ΔE -16.5 ± 0.5 kcal/mol  ([1,5] hydrogen shift)

C=C=C1C[C@H](O)O[C@@H]1N
* C=C=C(C=N)CC(O)O, barrier 48.1 ± 0.6 kcal/mol, ΔE 3.0 ± 0.6 kcal/mol
* C=C=C(CC=O)C(N)O, barrier 49.5 ± 0.6 kcal/mol, ΔE 7.8 ± 0.6 kcal/mol
* C=C=C(C)C(N)OC=O, barrier 90.4 ± 0.6 kcal/mol, ΔE -4.0 ± 0.6 kcal/mol

C=CN1CCN[C@H]1[C@@H](C)[SiH3]
* C/C=N\CC/N=C/C(C)[SiH3], barrier 47.4 ± 0.7 kcal/mol, ΔE 3.8 ± 0.7 kcal/mol
* C=CN1C=NCC1.CC[SiH3], barrier 73.3 ± 0.8 kcal/mol, ΔE 7.7 ± 0.7 kcal/mol

C[C@]12CC[Si@H]1N2
* CC1CC[Si-]=[NH+]1, barrier 2.3 ± 0.4 kcal/mol, ΔE -46.5 ± 0.4 kcal/mol
* CC(=N)[SiH]1CC1, barrier 30.4 ± 0.4 kcal/mol, ΔE -10.4 ± 0.4 kcal/mol

CC(O)C1=C(N=O)C=C=N1
* C/C(O)=C1/N=C=C/C1=N/O, barrier 27.7 ± 2.1 kcal/mol, ΔE -7.3 ± 2.1 kcal/mol  ([1,5] hydrogen shift)
* CC=O.O=NC1=C=[NH+][C-]=C1, barrier 50.6 ± 2.1 kcal/mol, ΔE 46.8 ± 2.1 kcal/mol  (loss of acetaldehyde)
* C/C(O)=C1\[NH+]=C=C\C1=N/[O-], barrier 64.9 ± 2.2 kcal/mol, ΔE -24.8 ± 2.1 kcal/mol  ([1,3] hydrogen shift)
* C/C=C1/N=C(O)C=C1N=O, barrier 89.5 ± 2.2 kcal/mol, ΔE -62.6 ± 2.1 kcal/mol  ([1,5] shift of a group)

CCOC(S)(S)CS
* CCOC(=S)CS.S, barrier 38.8 ± 0.6 kcal/mol, ΔE 3.9 ± 0.6 kcal/mol  (loss of hydrogen sulfide)
* CCO.S=C(S)CS, barrier 42.2 ± 0.6 kcal/mol, ΔE 10.4 ± 0.6 kcal/mol  (loss of ethanol)
* CCO/C(S)=C\S.S, barrier 53.9 ± 0.6 kcal/mol, ΔE 18.9 ± 0.6 kcal/mol  (loss of hydrogen sulfide)
* C=C.OC(S)(S)CS, barrier 70.0 ± 0.6 kcal/mol, ΔE 19.2 ± 0.6 kcal/mol  (loss of ethylene)
* C=S.CCOC(S)S, barrier 85.6 ± 0.6 kcal/mol, ΔE 30.6 ± 0.6 kcal/mol